Calculated relative energies of isomers, eV (gas phase, no zero-point energy; best shapes found; from a machine-learned potential, ±0.03 eV)

isomer,energy
C=CCc1cnco1,0.00
c1ncc(C2CC2)o1,0.22
C=C/C=C1\CN=CO1,0.39
C1=NCOC1=C1CC1,1.40
O=CN=C=CC1CC1,1.49
C1=NCO[C@@]12[C@@H]1C[C@@H]12,1.97
O/C=N\C=C=C1CC1,2.28

isomer,energy
CCC(=O)CCC(C)=O,0.00
C=CC(C)OC(=O)CC,0.33
CCC1(O)CC=C(C)O1,0.34
C/C=C/COC(=O)CC,0.35

isomer,energy
N[SiH2]C1(S)C=CN=C1N,0.00
N[SiH2]C1C=NC(N)=C1S,0.11
N[SiH2]C1(N)N=CC=C1S,0.30
N[SiH2][C@@]12S[C@@H]1C=N[C@H]2N,0.48
N[SiH2][C@@]12C=CN[C@]1(N)S2,0.51
N[SiH2]C1=CC=NC1(N)S,0.54
N[C@@H]1N=C[C@H]2[Si@@H](N)[C@@]12S,1.01

isomer,energy
CCCCC(=S)C(=O)S,0.00
CCCCC(=C=O)SS,0.26
CCCCC1=C(O)SS1,0.41
CCCCC1C(=O)S1=S,1.36
CCCCC1=C(O)S1=S,1.89